Addition: 15 computed examples (electronic energies, gas phase; relative to separate molecules; closed-shell steps only)

barrier, reaction energy in kcal/mol
CO.N=C=NCC(F)F | CO/C(N)=N\CC(F)F | 33.3 ± 0.6 | -23.1 ± 0.6
O=C1C=CC(=O)N1.S | O=C1C=CC(O)(S)N1 | 32.8 ± 0.6 | 3.0 ± 0.6
Cl.O=C1C=C(Cl)C(=O)N1 | O=C1NC(O)(Cl)C=C1Cl | 22.0 ± 0.6 | 4.8 ± 0.6
C#[N+][O-].O=C1C=C([SiH3])C(=O)N1 | O=NCN1C(=O)C=C([SiH3])C1=O | 61.1 ± 0.8 | -16.4 ± 0.8
O=CC1=CC(=O)NC1=O.c1ccoc1 | O=C1NC(=O)C(c2ccco2)/C1=C\O | 18.6 ± 1.0 | -28.2 ± 1.0
C=CC1=CC(=O)NC1=O.F | C=CC1=CC(O)(F)NC1=O | 34.8 ± 0.7 | 4.2 ± 0.7
N#CCN=C=N.S | N=C=NCC(=N)S | 48.0 ± 0.5 | -9.4 ± 0.5
N=C=NCCCO.c1cc[nH]c1 | N=C(/N=C/CCO)C1C=CNC1 | 45.9 ± 0.8 | 2.4 ± 0.8
CP(C)C1=CC(=O)NC1=O.Cl | CP(C)C1=CC(O)(Cl)NC1=O | 20.9 ± 0.8 | 5.0 ± 0.8
CCO.N=C=NCCF | N/C(CCO)=N/CCF | 87.4 ± 0.6 | -23.2 ± 0.6
C=P.N=C=NCc1ccc(Cl)cc1 | CPN=C=NCc1ccc(Cl)cc1 | 33.0 ± 0.9 | -35.4 ± 0.9
F.O=C1C=C(OC(F)(F)F)C(=O)N1 | O=C1CC(F)(OC(F)(F)F)C(=O)N1 | 48.6 ± 0.9 | -12.5 ± 0.9
C#CC(N)Br.CC(=O)SN=O | C=C(O/C=C/C(N)Br)SN=O | 41.5 ± 0.8 | -16.0 ± 0.8
O=C1C=CC(=O)N1.O=COO | O=C1C=CC(=O)N1C(O)OO | 47.2 ± 0.8 | -3.1 ± 0.8
CCN=C=N.O=CO | CCN=C=NC(O)O | 43.5 ± 0.6 | 1.5 ± 0.6